Calculated reactions and barriers (gas phase, electronic energies; ±3 kJ/mol)

O=C1OC[C:1](=O)[O:4][CH:2]1[Br:3] → O=C(OC[C:1](=O)[Br:3])[CH:2]=[O:4] (rearrangement): broken C1–O4, C2–Br3; formed C1–Br3; Ea = 176 kJ/mol, reaction energy 35 kJ/mol

O=C1COC(=[O:1])[CH:2](Br)O1 → O=C1COC([OH:1])=[C:2](Br)O1 ([1,3] hydrogen shift): broken C2–H3; formed O1–H3; Ea = 298 kJ/mol, reaction energy 95 kJ/mol

O=C1O[CH2:2]C(=[O:1])OC1Br → O=C1O[CH:2]=C([OH:1])OC1Br ([1,3] hydrogen shift): broken C2–H3; formed O1–H3; Ea = 307 kJ/mol, reaction energy 87 kJ/mol

O=C1OC[C:1](=O)[O:3][CH:2]1Br → O=C(OC[CH:1]=O)[C:2](Br)=[O:3] (rearrangement): broken C1–O3, C2–H4; formed C1–H4; Ea = 309 kJ/mol, reaction energy 57 kJ/mol

O=C1C[O:1][C:2](=O)[CH:3]([Br:4])O1 → O=C1C[O:1][CH:3]([C:2](=O)[Br:4])O1 (rearrangement): broken O1–C2, C3–Br4; formed O1–C3, C2–Br4; Ea = 319 kJ/mol, reaction energy 19 kJ/mol